Calculated reactions and barriers (gas phase, no zero-point energy; relative to separate molecules; ±0.5 kcal/mol)

reactant: CC([CH2:1]CC=N)=[O:2].[CH:3]#[N:4]
product: C/C(=[CH:1]/CC=N)[O:2][CH:3]=[NH:4]
bonds: broken C1–H5; formed O2–C3, H5–N4
reaction energy: 4.6 kcal/mol
barrier: 42.2 kcal/mol

reactant: CC(=O)C[CH2:1]C=[NH:2].[CH:3]#[N:4]
product: CC(=O)C/[CH:1]=C/[NH:2][CH:3]=[NH:4]
bonds: broken C1–H5; formed N2–C3, H5–N4
reaction energy: -10.1 kcal/mol
barrier: 43.0 kcal/mol

reactant: N=CCCC([CH3:1])=[O:2].[CH:3]#[N:4]
product: N=CCCC(=[CH2:1])[O:2][CH:3]=[NH:4]
bonds: broken C1–H5; formed O2–C3, H5–N4
reaction energy: 7.0 kcal/mol
barrier: 43.7 kcal/mol

reactant: CC(=O)CCC=[NH:1].[CH:2]#[N:3]
product: CC(=O)CC/C=[N:1]/[CH:2]=[NH:3]
bonds: broken N1–H4; formed N1–C2, H4–N3
reaction energy: -9.4 kcal/mol
barrier: 52.1 kcal/mol

reactant: CC(=O)[CH2:1]CC=N.[CH:2]#[N:3]
product: CC(=O)[CH:1](CC=N)[CH:2]=[NH:3]
bonds: broken C1–H4; formed C1–C2, H4–N3
reaction energy: -8.6 kcal/mol
barrier: 94.0 kcal/mol

reactant: FC([CH3:1])=[NH:2].[CH:3]#[N:4]
product: FC(=[CH2:1])[NH:2][CH:3]=[NH:4]
bonds: broken C1–H5; formed N2–C3, H5–N4
reaction energy: -0.9 kcal/mol
barrier: 39.2 kcal/mol

reactant: C[C:1](=N)[F:2].[CH:3]#[N:4]
product: C[C:1](=N)/[N:4]=[CH:3]\[F:2]
bonds: broken C1–F2; formed C1–N4, F2–C3
reaction energy: -4.8 kcal/mol
barrier: 55.9 kcal/mol

reactant: CC(F)=[NH:1].[CH:2]#[N:3]
product: C/C(F)=[N:1]/[CH:2]=[NH:3]
bonds: broken N1–H4; formed N1–C2, H4–N3
reaction energy: -6.8 kcal/mol
barrier: 58.0 kcal/mol

reactant: FC([CH3:1])=[NH:2].[CH:3]#[N:4]
product: FC(=[CH2:1])[NH:2][N:4]=[CH2:3]
bonds: broken C1–H5; formed N2–N4, H5–C3
reaction energy: 28.2 kcal/mol
barrier: 58.9 kcal/mol

reactant: CC(F)=[NH:1].[CH:2]#[N:3]
product: C/C(F)=[N:1]\[CH:2]=[NH:3]
bonds: broken N1–H4; formed N1–C2, H4–N3
reaction energy: -6.2 kcal/mol
barrier: 58.9 kcal/mol